Computed barriers for different R in [R]C1=CC(=O)NC1=O with phosphaethene (addition) (gas phase, electronic energies; relative to separate molecules; lowest routes found; from a machine-learned potential, ±0.8 kcal/mol)

R = propynyl: C=P.CC#CC1=CC(=O)NC1=O → CC#CC1=CC(=O)N=C1OPC

| R | barrier (kcal/mol) | reaction energy (kcal/mol) |
|---|---|---|
| propynyl | 22.6 | -14.4 |
| H | 23.1 | -14.4 |
| methoxy | 23.2 | -14.4 |
| 4-pyridyl | 23.3 | -14.0 |
| methoxycarbonyl | 23.5 | -15.1 |
| fluoro | 23.6 | -14.5 |
| fluoromethyl | 23.7 | -13.4 |
| difluoromethyl | 23.7 | -14.4 |
| aminomethyl | 23.7 | -13.6 |
| ethyl | 23.8 | -13.5 |
| 2-hydroxyethyl | 24.6 | -13.0 |
| allyl | 24.8 | -13.8 |
| acetoxy | 25.0 | -14.2 |
| methylthio | 25.8 | -14.4 |